Calculated barriers (gas phase, no zero-point energy; relative to separate molecules; closed-shell steps only)

product, barrier (kJ/mol)

CC(=C=C1NO1)C=S
C/C(C=S)=C1\NC1=O	60 ± 9  ([1,3] shift of a group)
C/C(C#C[NH+]=O)=C/[S-]	156 ± 9  (ring opening)
C/C(C#C[O-])=C/[S+]=N	176 ± 2
CC(=C=C1[N-][OH+]1)C=S	214 ± 9  ([1,2] hydrogen shift)

---

CC(=O)OC(C=N)[SiH2]F
C[C@]1(O)N=C[C@H]([SiH2]F)O1	239 ± 3
CC(=O)O.N=C=C[SiH2]F	266 ± 3  (loss of acetic acid)
C=C1O[C@H](N)[C@H]([SiH2]F)O1	270 ± 3
CC(=O)ON/C=C/[SiH2]F	295 ± 3  ([3,3] sigmatropic shift)
CC(=O)/N=C\C(O)[SiH2]F	333 ± 3
C#N.CC(=O)OC[SiH2]F	419 ± 3  (loss of hydrogen cyanide)

---

C[C@H](C=O)[C@H](C)CO
C[C@@H]1[C@@H](O)OC[C@H]1C	150 ± 1
C/C=C/O.C=CCO	256 ± 1
C/C=C/O.C/C=C\O	258 ± 1
C/C(=C/O)C(C)CO	318 ± 1  ([1,3] hydrogen shift)
CCC(C)COC=O	337 ± 1
C[C@H]1[C@H](C)[C@@H](O)[C@H]1O	375 ± 1
C=O.CCC(C)C=O	398 ± 1  (loss of formaldehyde)

---

CN1NCC=NC1O
CNNC/C=N\C=O	173 ± 2
CN(C=O)NCC=N	180 ± 2
CNN/C=C\N=C\O	235 ± 2
CN1C=NC=CN1.O	262 ± 2  (loss of water)
C=NC(O)/N=C\CN	324 ± 2

---

CCC(C)(NSC)OC(=O)F
CC/C(C)=N\SC.O=C(O)F	51 ± 3
C=C(CC)NSC.O=C(O)F	101 ± 3
CCC(C)(O)NSCC(=O)F	406 ± 3

---

CN1O/C1=C(\F)Br
CN1C(=O)C1(F)Br	44 ± 9  ([1,3] shift of a group)

---

CCC(=O)N(O)S
CCC(=O)N=S.O	159 ± 2  (loss of water)
CCC(=O)N=O.S	277 ± 9  (loss of hydrogen sulfide)
C/C=C(/O)N(O)S	300 ± 2  ([1,3] hydrogen shift)

---

O=N[C@]12C[C@@H](Cl)C[C@H]1CO2
O=[N+]=C1C[C@@H](Cl)C[C@H]1C[O-]	212 ± 9  (ring opening)
ON1[C@]23CO[C@]12C[C@@H](Cl)C3	426 ± 3

---

C=CSC1CO1.O=COC=O
O=CC[C@H](OC=O)S[C@H]1CO1	156 ± 3
O=CC[C@H](OC=O)S[C@@H]1CO1	158 ± 3

---

COC(C)CC(C)(C)C
C=CCC(C)(C)C.CO	285 ± 2  (loss of methanol)
C=O.CCCC(C)(C)C	363 ± 9  (loss of formaldehyde)
C.COC(C)C=C(C)C	385 ± 9  (loss of methane)

---

C[C@]1(F)CN=C[C@@H]2CN[C@@H]21
C=[NH+][C@H]1C=C[N-]C[C@]1(C)F	227 ± 9  (ring opening)
C=N[C@H]1C=CNC[C@]1(C)F	238 ± 9
CC1(F)/C=[NH+]/C/C=C\[N-]C1	253 ± 9  (ring opening)
CC1=C2NCC2C=NC1.F	270 ± 3  (loss of hydrogen fluoride)
C=N/C=C/CN/C=C(\C)F	273 ± 3
C=C/C=N\CC(C)(F)C=N	319 ± 9
C[C@]1(F)C[N-]C=C2C[NH2+][C@@H]21	346 ± 3  (hydrogen shift)

---

CC#CC(=O)C(=N)SC
C=C=C=C(O)C(=N)SC	262 ± 3  ([1,5] hydrogen shift)
C=C=C=C=O.CSC=N	365 ± 9